Computed reactions and barriers (gas phase, electronic energies; products apart; machine-learned potential, ±0.4 kcal/mol)

COC1(/[C:2](C)=[O+]/C)C[BH2-:1]1 → CO[C@]1([C@H:2](C)OC)C[BH:1]1 ([1,3] hydrogen shift): broken B1–H3; formed C2–H3; energy change 19.4 kcal/mol; barrier 28.7 kcal/mol

CO[C:3]1(/[C:4]([CH3:5])=[O+:6]/C)[BH2-:1][CH2:2]1 → CO[C:3](=[CH2:2])[C:4]([BH2-:1][OH+:6]C)=[CH2:5] (rearrangement): broken B1–C2, B1–C3, C4–O6, C5–H7; formed B1–C4, B1–O6, O6–H7; energy change -6.9 kcal/mol; barrier 71.9 kcal/mol

O[PH:4][O:3][CH2:2]C=[CH2:1] → C([CH3:1])=[CH2:2].O[P:4]=[O:3] (loss of propene): broken C2–O3, P4–H5; formed C1–H5; energy change -14.9 kcal/mol; barrier 27.2 kcal/mol

C=CC[O:1][PH:2][OH:3] → C=CC[OH:1].[PH:2]=[O:3] (fragmentation): broken O1–P2, O3–H4; formed O1–H4; energy change 40.3 kcal/mol; barrier 43.2 kcal/mol

C(OP[OH:3])[CH:2]=[CH2:1] → C1OP[O:3][CH:2]1[CH3:1] (rearrangement): broken O3–H4; formed C1–H4, C2–O3; energy change -10.9 kcal/mol; barrier 58.3 kcal/mol

C(OP[OH:3])[CH:2]=[CH2:1] → C1OP[O:3][CH2:1][CH2:2]1 (rearrangement): broken O3–H4; formed C1–O3, C2–H4; energy change -12.2 kcal/mol; barrier 70.0 kcal/mol

C=[CH:1][CH2:2][O:3]PO → C=[C:1]=[CH2:2].OP[OH:3] (fragmentation): broken C1–H4, C2–O3; formed O3–H4; energy change 24.2 kcal/mol; barrier 80.2 kcal/mol